Isomers, calculated energies in kcal/mol (gas phase, electronic energies; best shapes found; from a machine-learned potential, ±0.6 kcal/mol)

CN1CCN(C)C1=C=O < C=[N+]1CCN(C)/C1=C\[O-] < C=NCCN(C)C#CO
0, 3, 33

---

C=C/C=C/N/C=N/CS < C=CC/C=N/C=N/CS < SCN/C=N/C1C=CC1 < SC/N=C/NC1C=CC1 < SC/N=C/N1[C@@H]2CC[C@@H]21 < [S-]CN/C=[NH+]\C1C=CC1
0, 9, 13, 14, 30, 35

---

C=CC(=O)/C(CC)=C(/O)C=O < CC[C@@]12C[C@@H](OCC1=O)C2=O < CCC1=C(O)[C@@H]2O[C@H](C1)C2=O < CC[C@@]12C[C@@H](OC=C1O)C2=O < CC[C@@H]1C[C@@H](OC=C=O)C1=O < CCC1=C(O)C(OC=C=O)C1
0, 6, 13, 19, 34, 44

---

CC[C@H](C)[C@@H]1CS1 < C/C=C/C(C)CS < CC[C@@H]1CC[C@H]1S < CC[C@@H]1C[C@H]1CS
0, 3, 6, 10

---

CC(=S)NC(C)(C)O < C/C(S)=N/C(C)(C)O < C=C(S)NC(C)(C)O ≈ C[C@]1(O)C[C@@](C)(S)N1
0, 12, 21, 21

---

C[C@@H]1NOC(N)=N[C@H]1C=N < C[C@@H]1NOC(=N)N[C@H]1C=N < C/C=N\O/C(N)=N\C=C/N < C[C@H](NO)[C@H](C=N)N=C=N
0, 4, 5, 20